Loss of acetic acid: 11 computed examples (gas phase, electronic energies; products apart; closed-shell steps only; ±0.6 kcal/mol)

(barrier, reaction energy; kcal/mol)
C=C(O)OC(O)/N=C\C>>C/C=N\C=O.CC(=O)O  23  -20
CC1(CNS)OO1>>C=[NH+][S-].CC(=O)O  23  -61
CC(=O)O[C@H]1N[C@H]1Br>>BrC1C=N1.CC(=O)O  32  20
CC(=O)O[C@H]1N[C@@H]1F>>CC(=O)O.FC1C=N1  33  19
CC(=O)O[C@H]1N[C@H]1S>>CC(=O)O.SC1C=N1  35  22
CC(=O)O[C@H]1N[C@@H]1c1ccc(C)cc1>>CC(=O)O.Cc1ccc(C2C=N2)cc1  35  22
CNCCOC(C)=O>>C=CNC.CC(=O)O  54  10
CNCCOC(C)=O>>C/C=N/C.CC(=O)O  66  5
CC#C[C@H]1N[C@@H]1OC(C)=O>>CC#CC1=CN1.CC(=O)O  67  51
CC(=O)O[C@H]1N[C@@H]1c1ccc(C)cc1>>CC(=O)O.Cc1ccc(C2=CN2)cc1  69  50
O=C(O)C[C@H]1N[C@@H]1C1CCC1>>C1=NC1C1CCC1.CC(=O)O  107  32